[1,2] shift of a group, calculated barrier (electronic energies, gas phase; closed-shell steps only; machine-learned potential)

barrier in kcal/mol
CSC(C)(F)/C=N/ON>>CSC(C)(F)/C=N/[NH2+][O-]  29.4 ± 2.1
CCB(O)C(=N)C=O>>CCB(O)[NH+]=C=C[O-]  72.7 ± 2.1
N=C1C[BH-]2[NH2+]C2C(=O)O1>>O=C1O[C]NC[BH-]2[NH2+]C21  93.0 ± 0.6
CCC(C)C#CN(CN)N=S>>CCC(C)C#CN(CN)S#N  37.2 ± 2.1
CN(O)P(C)C(C)(C)N>>CN=P(C)(O)C(C)(C)N  46.3 ± 0.6
CC(=O)N=S>>C[N+]([S-])=C=O  45.8 ± 2.0